Computed reactions and barriers (electronic energies, gas phase; relative to separate molecules; ±0.8 kcal/mol)

CCC[N:1]=[C:2]=S.c1n[cH:4][nH][cH:3]1 → CCC[N:1]1[C:2](=S)[C@@H:3]2C=N[C@H:4]1N2 ([4+2] cycloaddition): formed N1-C4, C2-C3; barrier 34.1 kcal/mol; ΔE = 10.3 kcal/mol

CCC[N:1]=[C:2]=S.c1n[cH:4][nH][cH:3]1 → CCC[N:1]1[C:2](=S)[C@H:4]2N=C[C@@H:3]1N2 ([4+2] cycloaddition): formed N1-C3, C2-C4; barrier 38.1 kcal/mol; ΔE = 13.5 kcal/mol

CC[CH2:1]N=[C:2]=S.c1c[n:3][cH:4][nH]1 → CC/[CH:1]=N\[C:2](=S)[CH:4]1NC=C[NH:3]1 (addition): broken C1-H5; formed C2-C4, H5-N3; barrier 45.8 kcal/mol; ΔE = 23.3 kcal/mol

CC[CH2:1]N=[C:2]=S.c1c[n:3][cH:4][nH]1 → CC/[CH:1]=N/[C:2](=S)[CH:4]1NC=C[NH:3]1 (addition): broken C1-H5; formed C2-C4, H5-N3; barrier 47.2 kcal/mol; ΔE = 23.6 kcal/mol

CCCN=[C:1]=[S:2].c1c[nH:3]cn1 → CCC/N=[C:1](/[SH:2])[n:3]1ccnc1 (addition): broken N3-H4; formed C1-N3, S2-H4; barrier 50.3 kcal/mol; ΔE = 2.4 kcal/mol


O=C(O)[CH2:1]N=[C:2]=S.c1n[cH:4][cH:3][nH]1 → O=C(O)/[CH:1]=N\[C:2](=S)[CH:3]1NC=N[CH2:4]1 (addition): broken C1-H5; formed C2-C3, H5-C4; barrier 43.3 kcal/mol; ΔE = 12.7 kcal/mol

O=C(O)C[N:1]=[C:2]=S.c1n[cH:3]c[nH:4]1 → O=C(O)C[NH:1][C:2](=S)[CH:3]1C=[N:4]C=N1 (addition): broken N4-H5; formed N1-H5, C2-C3; barrier 44.5 kcal/mol; ΔE = -5.5 kcal/mol

O=C(O)[CH2:1]N=[C:2]=S.c1c[n:3][cH:4][nH]1 → O=C(O)/[CH:1]=N\[C:2](=S)[N:3]1C=CN[CH2:4]1 (addition): broken C1-H5; formed C2-N3, H5-C4; barrier 49.9 kcal/mol; ΔE = 17.5 kcal/mol

O[C:1](CN=C=S)=[O:2].c1c[nH:4]c[n:3]1 → O[C:1](CN=C=S)([OH:2])[n:3]1cc[n:4]c1 (addition): broken N4-H5; formed C1-N3, O2-H5; barrier 51.6 kcal/mol; ΔE = 0.6 kcal/mol


Fc1ccc(C[N:1]=[C:2]=S)cc1.c1n[cH:4][nH][cH:3]1 → Fc1ccc(C[N:1]2[C:2](=S)[C@H:3]3C=N[C@@H:4]2N3)cc1 ([4+2] cycloaddition): formed N1-C4, C2-C3; barrier 31.3 kcal/mol; ΔE = 8.6 kcal/mol